Easiest reactions found, calculated (electronic energies, gas phase; reactants and products apart; closed-shell steps only; machine-learned potential)

Reactions of C1CNSSC1.C=CNS
1. CC(NS)N1CCCSS1; activation energy 2.24 ± 0.03 eV, ΔE -0.64 ± 0.03 eV
2. SNCCN1CCCSS1; activation energy 2.62 ± 0.03 eV, ΔE -0.74 ± 0.03 eV

Reactions of O=[N+]([O-])/C=C/CF.[CH2-][S+](C)C
1. C=O.CSC.O=N/C=C/CF; activation energy 1.25 ± 0.03 eV, ΔE -1.69 ± 0.03 eV
2. C=S(C)(C)=O.O=N/C=C/CF; activation energy 2.36 ± 0.09 eV, ΔE -0.09 ± 0.04 eV

Reactions of CC12NB1O2
1. C[C]N[B-]#[O+]; activation energy 0.92 ± 0.02 eV, ΔE -1.80 ± 0.02 eV

Reactions of CC(=O)C(C)CN(N)N
1. C[C@H]1CN(N)N[C@@]1(C)O; activation energy 1.47 ± 0.03 eV, ΔE -0.23 ± 0.03 eV
2. C[C@H]1CN(N)N[C@]1(C)O; activation energy 1.60 ± 0.03 eV, ΔE -0.16 ± 0.03 eV
3. C/C(O)=C(\C)CN(N)N; activation energy 2.32 ± 0.03 eV, ΔE 0.43 ± 0.03 eV
4. CC(=O)C(C)CN=N.N; activation energy 2.43 ± 0.03 eV, ΔE -0.35 ± 0.03 eV
5. C=C(O)C(C)CN(N)N; activation energy 3.07 ± 0.03 eV, ΔE 0.57 ± 0.03 eV
6. C.CC1CN(N)NC1=O; activation energy 3.24 ± 0.03 eV, ΔE -0.24 ± 0.03 eV
7. CCCN(N)NC(C)=O; activation energy 3.46 ± 0.03 eV, ΔE -0.44 ± 0.03 eV

Reactions of C=CC(Cl)(Br)N=C=O
1. O=C=N/C(Br)=C/CCl; activation energy 1.99 ± 0.09 eV, ΔE -0.24 ± 0.02 eV
2. C=C=C(Cl)Br.N=C=O; activation energy 3.56 ± 0.09 eV, ΔE 1.32 ± 0.02 eV
3. C#C.O=C/N=C(/Cl)Br; activation energy 3.69 ± 0.03 eV, ΔE 2.31 ± 0.02 eV
4. C=C=C(Cl)NC(=O)Br; activation energy 3.93 ± 0.02 eV, ΔE 0.68 ± 0.02 eV

Reactions of CC(F)(F)C1=C(N)ON1
1. CC(F)(F)C(=N)C(N)=O; activation energy 0.50 ± 0.03 eV, ΔE -3.29 ± 0.03 eV
2. CC(F)(F)C1[N-]OC1=[NH2+]; activation energy 2.18 ± 0.03 eV, ΔE 0.91 ± 0.03 eV

Reactions of C=CC(C)OOC
1. C=CC(C)=O.CO; activation energy 1.82 ± 0.09 eV, ΔE -2.32 ± 0.01 eV

Reactions of C/N=N/C(=O)Cl.CCCC=N
1. C=NN(C(=O)Cl)C(N)CCC; activation energy 0.90 ± 0.03 eV, ΔE -1.30 ± 0.03 eV
2. CCCC(=N)[NH+](C)/N=C(\[O-])Cl; activation energy 1.29 ± 0.03 eV, ΔE -0.95 ± 0.03 eV